Calculated reactions, lowest barriers found (gas phase, no zero-point energy; relative to separate molecules; products apart, ions in contact; closed-shell steps only; from a machine-learned potential)

{
  "reactant": "CNC(CC[SiH3])OC",
  "reactions_kcal_mol": [
    {
      "product": "CNC1CC1.CO[SiH3]",
      "reaction_energy": 6.2,
      "barrier": 47.8,
      "error": 0.6
    },
    {
      "product": "C/N=C/CC[SiH3].CO",
      "reaction_energy": 14.5,
      "barrier": 58.8,
      "error": 0.6,
      "type": "loss of methanol"
    },
    {
      "product": "CN.CO/C=C/C[SiH3]",
      "reaction_energy": 21.1,
      "barrier": 73.5,
      "error": 0.6,
      "type": "loss of methylamine"
    },
    {
      "product": "C.CNC1CC[SiH2]O1",
      "reaction_energy": -36.6,
      "barrier": 75.3,
      "error": 0.6,
      "type": "loss of methane"
    },
    {
      "product": "CN[SiH2]CCCOC",
      "reaction_energy": -18.3,
      "barrier": 77.8,
      "error": 0.6
    },
    {
      "product": "C/N=C/OC.CC[SiH3]",
      "reaction_energy": 10.2,
      "barrier": 101.8,
      "error": 0.6
    }
  ]
}

{
  "reactant": "CC1OCC(F)(F)S1",
  "reactions_kcal_mol": [
    {
      "product": "C=COCC(F)(F)S",
      "reaction_energy": 19.2,
      "barrier": 59.0,
      "error": 0.6
    },
    {
      "product": "CC1OC=C(F)S1.F",
      "reaction_energy": 26.1,
      "barrier": 65.2,
      "error": 0.6,
      "type": "loss of hydrogen fluoride"
    },
    {
      "product": "C=CSC(F)(F)CO",
      "reaction_energy": 15.1,
      "barrier": 70.7,
      "error": 0.6
    },
    {
      "product": "CC=O.FC1(F)CS1",
      "reaction_energy": 27.7,
      "barrier": 71.8,
      "error": 0.6,
      "type": "loss of acetaldehyde"
    },
    {
      "product": "CC(S)OC=C(F)F",
      "reaction_energy": 26.5,
      "barrier": 82.3,
      "error": 0.6
    },
    {
      "product": "FC1(F)COCCS1",
      "reaction_energy": 2.1,
      "barrier": 84.8,
      "error": 0.6
    }
  ]
}

{
  "reactant": "C[BH2-][NH+]1CC1CCO",
  "reactions_kcal_mol": [
    {
      "product": "CBN1CC1CCO.[H][H]",
      "reaction_energy": 5.8,
      "barrier": 44.5,
      "error": 0.6,
      "type": "loss of hydrogen"
    },
    {
      "product": "BN1CC1CCO.C",
      "reaction_energy": 0.3,
      "barrier": 49.8,
      "error": 0.6,
      "type": "loss of methane"
    },
    {
      "product": "CBNCCCCO",
      "reaction_energy": -47.0,
      "barrier": 54.5,
      "error": 0.6
    },
    {
      "product": "CBNC(C)CCO",
      "reaction_energy": -49.2,
      "barrier": 54.9,
      "error": 0.6
    },
    {
      "product": "BNC.C=CCCO",
      "reaction_energy": -13.4,
      "barrier": 65.3,
      "error": 0.6
    },
    {
      "product": "BNC(CC)CCO",
      "reaction_energy": -39.3,
      "barrier": 70.4,
      "error": 0.6
    },
    {
      "product": "C=C1C[NH+]1[BH2-]C.CO",
      "reaction_energy": 39.2,
      "barrier": 90.9,
      "error": 2.1,
      "type": "loss of methanol"
    }
  ]
}

{
  "reactant": "C/C=N/C(=N)C(C)/C=C\\S",
  "reactions_kcal_mol": [
    {
      "product": "C/C=N/[C@@]1(N)[C@@H](C)[C@@H]1C=S",
      "reaction_energy": 10.3,
      "barrier": 25.2,
      "error": 0.7
    },
    {
      "product": "C/C=N/C(=N)C(C)CC=S",
      "reaction_energy": 0.0,
      "barrier": 53.0,
      "error": 0.7
    },
    {
      "product": "C/C=C/C=S.C/C=N/C=N",
      "reaction_energy": 21.7,
      "barrier": 54.2,
      "error": 0.7
    },
    {
      "product": "C.C/C=N/C(=N)/C=C/C=S",
      "reaction_energy": 14.8,
      "barrier": 64.4,
      "error": 0.7,
      "type": "loss of methane"
    },
    {
      "product": "C.C/C=N/C(=N)/C=C\\C=S",
      "reaction_energy": 18.3,
      "barrier": 67.7,
      "error": 0.7,
      "type": "loss of methane"
    },
    {
      "product": "CC(C#N)/C=C\\S.CC=N",
      "reaction_energy": 10.5,
      "barrier": 90.6,
      "error": 0.7
    }
  ]
}

{
  "reactant": "OC1=C[C@@H]2O[C@H]12.S=C/C(Br)=C/Cl",
  "reactions_kcal_mol": [
    {
      "product": "[OH+]=C1[C@H]([C@@H](Cl)/C(Br)=C/[S-])[C@@H]2O[C@H]12",
      "reaction_energy": 7.7,
      "barrier": 23.5,
      "error": 2.2,
      "type": "addition"
    }
  ]
}

{
  "reactant": "CN1OC1=C=N.S=C1C=CO1",
  "reactions_kcal_mol": [
    {
      "product": "C[N+]1=C(C(=N)C2C=C([S-])O2)O1",
      "reaction_energy": -11.7,
      "barrier": 9.0,
      "error": 2.2,
      "type": "addition"
    },
    {
      "product": "CN1O[C@@]12C(=N)[C@@H]1OC(=S)[C@@H]12",
      "reaction_energy": -61.9,
      "barrier": 10.4,
      "error": 0.8,
      "type": "[2+2] cycloaddition"
    }
  ]
}

{
  "reactant": "CCc1ncnn1OC.O=NC1=NOC1",
  "reactions_kcal_mol": [
    {
      "product": "COn1ncnc1CCO/N=C1/CON1",
      "reaction_energy": -24.3,
      "barrier": 47.2,
      "error": 1.1,
      "type": "addition"
    },
    {
      "product": "C/C=C1\\[N-]C=NN1OC.O=NC1=N[OH+]C1",
      "reaction_energy": 49.9,
      "barrier": 73.1,
      "error": 2.3,
      "type": "hydrogen transfer between molecules"
    }
  ]
}

{
  "reactant": "FC1=NC1C#CC#CBr",
  "reactions_kcal_mol": [
    {
      "product": "N#CC(F)C#CC#CBr",
      "reaction_energy": -31.6,
      "barrier": 42.2,
      "error": 2.1
    },
    {
      "product": "FC1=NC(Br)=C=C=C=C1",
      "reaction_energy": -0.4,
      "barrier": 52.4,
      "error": 0.7,
      "type": "[1,5] shift of a group"
    },
    {
      "product": "N#CC=C=C(F)C#CBr",
      "reaction_energy": -32.4,
      "barrier": 61.8,
      "error": 2.1
    },
    {
      "product": "FC1=NC=C=C=C=C1Br",
      "reaction_energy": 1.1,
      "barrier": 75.2,
      "error": 0.8,
      "type": "[1,5] shift of a group"
    },
    {
      "product": "FC1=NC1=C=C=C=CBr",
      "reaction_energy": 8.5,
      "barrier": 80.3,
      "error": 0.6,
      "type": "[1,5] hydrogen shift"
    }
  ]
}